Calculated reactions, lowest barriers found (gas phase, no zero-point energy; products apart; closed-shell steps only; ±3 kJ/mol)

product, barrier, reaction energy (kJ/mol)

From N#CS/C(Br)=C(/Br)C1=NCS1
N#CN1CS/C1=C(\Br)C(=S)Br	73	3  ([1,5] shift of a group)
C=NC(=S)/C(Br)=C(/Br)SC#N	96	12  (ring opening)

From CC(C)CNSCO
C=O.CC(C)CNS	242	88  (loss of formaldehyde)
CC(C)CNCSO	306	20
CC(C)C=N.OCS	329	35
CC(C)CNSC=O.[H][H]	383	75  (loss of hydrogen)
C=NSCO.CCC	427	80

From C/C=C/C1(C)OCN=C1CC
C/C=C/C1(C)OC=[NH+][C-]1CC	321	191  ([1,2] hydrogen shift)
C=C/C=C(C)/C(CC)=N\CO	348	67
C[C@H]1CCC2=NCO[C@@]2(C)C1	432	-84

From CO[C@H]1C(N)=N[C@H]1C
C/C=N\C(N)=C\OC	144	21  (ring opening)
COCC(C)N=C=N	387	-17